N=C=NCC(N)=O with 6 partners: lowest computed barriers found (electronic energies, gas phase; relative to separate molecules; ±0.6 kcal/mol)

- hydrogen cyanide → N#CN(C=N)CC(N)=O (barrier 29.1 kcal/mol, reaction energy -16.0 kcal/mol)
- cyclopentadiene → N#CN(CC(N)=O)C1C=CCC1 (barrier 27.4 kcal/mol, reaction energy -19.6 kcal/mol)
- nitrone → CN(O)COC(=N)CN=C=N (barrier 6.4 kcal/mol, reaction energy -2.6 kcal/mol)
- water → NC(=O)C/N=C(/N)O (barrier 38.2 kcal/mol, reaction energy -26.0 kcal/mol)
- silane → NC(=O)C/N=C/N[SiH3] (barrier 35.6 kcal/mol, reaction energy -43.8 kcal/mol)
- hydrogen fluoride → NC(=O)C/N=C(/N)F (barrier 17.2 kcal/mol, reaction energy -18.9 kcal/mol)